Calculated relative energies of isomers, kcal/mol (electronic energies, gas phase; best shapes found; machine-learned potential, ±0.6 kcal/mol)

| isomer | energy |
|---|---|
| CCC1(N=O)NC=C(O)C1=O | 0.0 |
| CCC1(N=O)NCC(=O)C1=O | 7.1 |
| C=NC(CC)(N=O)C(=O)C=O | 28.0 |

---

| isomer | energy |
|---|---|
| CC(F)C(=S)CCN | 0.0 |
| CC(F)/C(S)=C\CN | 2.8 |
| C[C@@H](F)[C@@H](S)[C@H]1CN1 | 12.2 |
| CC(F)/C([S-])=C\C[NH3+] | 27.5 |

---

| isomer | energy |
|---|---|
| CCC/C(C)=C/C(=S)Cl | 0.0 |
| CCCC1(C)C=C(Cl)S1 | 5.4 |
| CC/C=C(C)\C=C(/S)Cl | 5.9 |
| C=C(CCC)[C@@H]1S[C@H]1Cl | 6.4 |
| C=C(/C=C(\S)Cl)CCC | 8.1 |
| C[C@@H]1C[C@@]1(C)/C=C(\S)Cl | 14.1 |
| CCCC(C)=C=C(S)Cl | 20.6 |

---

| isomer | energy |
|---|---|
| C[C@@H]1OC[C@@]2(C)CN12 | 0.0 |
| C=COC/C(C)=N\C | 12.8 |
| C=COCC(=C)CN | 13.0 |
| C=COCC1(C)CN1 | 19.6 |
| C=COC/C(C)=[NH+]\[CH2-] | 42.6 |